Addition, calculated (gas phase, no zero-point energy; relative to separate molecules; closed-shell steps only; ±0.6 kcal/mol)

barrier in kcal/mol
COC#N.Nc1ccccc1 | COC(=N)C1C=CC=CC1=N | 26
C=[N+]=[N-].CS(=O)C#N | C=[N+]=NC(=[N-])S(C)=O | 33
C#CCC#N.C=P | C#CC=C=NCP | 33
N#CO.NN | N=C(O)NN | 34
C/N=C1N=CC\1=N/F.N=C/C=C(\S)Cl | C/N=C1N=C(C(S)(Cl)/C=C\N)C\1=N/F | 41
C=CC=C.N#CCCO | C=CC(C)N=C=CCO | 43
CS(=O)C#N.O=CO | [CH2-][S+](C#N)OC(O)O | 45
CCO.N#CC#N | CCOC(=N)C#N | 49
C#N.NN | N=CNN | 49
N#Cc1ccncc1.S | N=C(S)c1ccncc1 | 50
C=CC(=C)OC.COC#N | CO/C(C)=C/CCOC#N | 54
C=C/C=C/OC.CC#N | C=C=NCC/C=C/OC | 54
N.N#Cc1ccco1 | N#CC1=CCC(N)O1 | 59
C#N.N#Cc1ccc(C(F)(F)F)cc1 | N#C[C@H]1C=C[C@@](C#N)(C(F)(F)F)C=C1 | 61
F.N#Cc1ccccc1 | N#CC1=CC=CC(F)C1 | 65